Easiest reactions found, calculated (gas phase, electronic energies; products apart; closed-shell steps only)

reaction, barrier, reaction energy (kcal/mol)
CB1CN(C)OC1C >> C=CON(C)CBC  34.8 ± 0.6  +23.5 ± 0.6
CB1CN(C)OC1C >> CB1CN(C)C(C)O1  46.8 ± 2.1  -71.3 ± 0.6
CB1CN(C)OC1C >> C=NCB(C)C(C)O  55.6 ± 0.6  -24.0 ± 0.6
CB1CN(C)OC1C >> C/N=C/B(C)C(C)O  56.4 ± 0.6  -26.4 ± 0.6
CB1CN(C)OC1C >> C=CB(C)CN(C)O  65.8 ± 0.6  +7.8 ± 0.6
NO[C@@H](O)[C@@]1(C=S)NCO1 >> C=N.NOC(O)C(=O)C=S  33.9 ± 0.7  +4.1 ± 0.7
NO[C@@H](O)[C@@]1(C=S)NCO1 >> NO[C@@H](O)[C@@]12NCO[C@@H]1S2  35.2 ± 0.7  -20.9 ± 0.8
NO[C@@H](O)[C@@]1(C=S)NCO1 >> C=O.N=C(C=S)C(O)ON  37.3 ± 0.7  +2.7 ± 0.7
C[C@]1(Cl)[C@@H]2O[C@@H]21 >> C/C(Cl)=C\C=O  21.2 ± 0.5  -57.5 ± 0.4
C[C@]1(Cl)[C@@H]2O[C@@H]21 >> C=C1[C@H]2O[C@@H]12.Cl  53.0 ± 0.4  +29.8 ± 0.4
C=C1C[C@@H](C)C[C@H]1F >> CC1CC=C(CF)C1  62.7 ± 0.6  0.0 ± 0.6
C=C1C[C@@H](C)C[C@H]1F >> C=CCC(F)C(=C)C  66.2 ± 0.6  +15.9 ± 0.6
C=C1C[C@@H](C)C[C@H]1F >> C=C(C)C(F)/C=C\C  83.0 ± 2.1  +15.8 ± 0.6
C=C1C[C@@H](C)C[C@H]1F >> C=C(C)C/C(C)=C\F  85.2 ± 2.1  +13.8 ± 0.6
C=C1C[C@@H](C)C[C@H]1F >> C[C@@H]1C[C@]2(C)[C@H]1[C@H]2F  86.2 ± 2.1  +29.2 ± 0.6